Lowest calculated barriers found (gas phase, no zero-point energy; products apart; ±0.03 eV)

# CN1[C@H](N)[C@@H](SS)[C@@H]1O

| product | barrier (eV) | reaction energy (eV) | kind |
|---|---|---|---|
| CN[C@H](N)[C@H](C=O)SS | 1.72 | -0.23 |  |
| CN[C@@H](O)[C@@H](C=N)SS | 2.51 | -0.04 |  |
| C/N=C/O.N/C=C/SS | 2.83 | 0.35 | retro-[2+2] cycloaddition |
| CN(C=O)C(N)CSS | 3.60 | -0.92 |  |